C#CCNC(C)=O with 11 partners: lowest computed barriers found (electronic energies, gas phase; relative to separate molecules; machine-learned potential, ±0.8 kcal/mol)

barrier and reaction energy in kcal/mol
hydrogen chloride → C#CCNC(C)(O)Cl   11.7   4.7
phosphaethene → CPC=C=CNC(C)=O   13.9   -34.9
cyclopentadiene → CC(=O)NCC1=C[C@H]2C=C[C@@H]1C2   20.2   -35.2
formic acid → C#CCNC(C)(O)OC=O   21.2   5.3
1,3-butadiene → CC(=O)NCC1=CCC=CC1   23.4   -61.7
methyl vinyl ether → COCCC=C=CNC(C)=O   31.1   -24.6
pyridine → CC(=O)NCC1=C[C@H]2C=C[C@@H]1C=N2   31.6   -16.4
2-methoxybutadiene → C=C(OC)C(C)C=C=CNC(C)=O   32.8   -27.5
methanethiol → C#CCNC(C)(O)SC   32.9   4.7
aniline → C#CCN[C@](C)(O)[C@H]1C=CC=CC1=N   40.5   27.3
phosphine → C=C(P)CNC(C)=O   48.6   -39.6